[1,2] shift of a group, calculated (gas phase, no zero-point energy; closed-shell steps only; from a machine-learned potential)

(barrier; eV)
C[Si]1(C)CCC1=O → C[Si]1(C)CC[C]O1: 1.96 ± 0.02
C=C1C(=O)C1(C)PC → C=C1C(=O)[PH](C)=C1C: 0.64 ± 0.02
CC[C@H]1C[C@H](OC)CC=N1 → CC/C=[N+]1/[CH-]CC(OC)C1: 4.80 ± 0.09
CCC(=O)/C(Cl)=N/OC → CCC(=O)N([C]Cl)OC: 2.52 ± 0.03
NC#CN1CC(F)S1 → N[C]C1=NCC(F)S1: 1.14 ± 0.09
CC1BC=CCN1 → C[BH-]1C=CC[NH+]=C1: 0.81 ± 0.02